Lowest calculated barriers found (electronic energies, gas phase; reactants and products apart; closed-shell steps only; machine-learned potential)

reactant: CC[C@@H]1CCC[C@@]1(N)C(C)=S
product: CC/C=C/CC/C([NH3+])=C(/C)[S-]
reaction energy: +47.7 ± 0.8 kcal/mol
barrier: 68.6 ± 0.8 kcal/mol


reactant: O=[N+]([O-])CN=C=S
product: C=NC(=S)ON=O
reaction energy: +13.0 ± 0.5 kcal/mol
barrier: 42.4 ± 0.5 kcal/mol

reactant: O=[N+]([O-])CN=C=S
product: C=[N+]([O-])OSC#N
reaction energy: +33.3 ± 0.5 kcal/mol
barrier: 58.6 ± 0.6 kcal/mol

reactant: O=[N+]([O-])CN=C=S
product: O=NOCN=C=S
reaction energy: -1.6 ± 0.5 kcal/mol
barrier: 60.3 ± 0.5 kcal/mol

reactant: O=[N+]([O-])CN=C=S
product: [O-]N(O)/C=N/C#[S+]
reaction energy: +10.8 ± 0.5 kcal/mol
barrier: 62.2 ± 0.5 kcal/mol

reactant: O=[N+]([O-])CN=C=S
product: [O-]N(O)/C=N\C#[S+]
reaction energy: +8.9 ± 0.5 kcal/mol
barrier: 62.2 ± 0.5 kcal/mol


reactant: CSC(=O)C(=O)CCN
product: CS.O=C1CCNC1=O
reaction energy: +5.0 ± 0.6 kcal/mol
barrier: 37.4 ± 0.6 kcal/mol

reactant: CSC(=O)C(=O)CCN
product: C=C(O)C(=O)SC.C=N
reaction energy: +27.9 ± 0.6 kcal/mol
barrier: 41.8 ± 0.6 kcal/mol

reactant: CSC(=O)C(=O)CCN
product: CSC(=O)C1(O)CCN1
reaction energy: +12.3 ± 0.6 kcal/mol
barrier: 49.8 ± 0.6 kcal/mol

reactant: CSC(=O)C(=O)CCN
product: CS/C(O)=C(\[O-])CC=[NH2+]
reaction energy: +59.0 ± 2.1 kcal/mol
barrier: 62.7 ± 2.1 kcal/mol

reactant: CSC(=O)C(=O)CCN
product: CSC(=O)/C(O)=C/CN
reaction energy: +3.1 ± 0.6 kcal/mol
barrier: 75.8 ± 0.6 kcal/mol

reactant: CSC(=O)C(=O)CCN
product: CSC(=O)NCCC=O
reaction energy: -9.6 ± 0.6 kcal/mol
barrier: 79.3 ± 0.6 kcal/mol


reactant: Cl[C@@H]1C2=C=CCC[C@@H]21
product: C=CC#CC(Cl)C=C
reaction energy: -24.6 ± 0.6 kcal/mol
barrier: 23.7 ± 0.6 kcal/mol

reactant: Cl[C@@H]1C2=C=CCC[C@@H]21
product: ClC1C#CC=CCC1
reaction energy: -23.8 ± 0.6 kcal/mol
barrier: 49.4 ± 0.6 kcal/mol

reactant: Cl[C@@H]1C2=C=CCC[C@@H]21
product: C#CC1=CC1Cl.C=C
reaction energy: +27.9 ± 0.6 kcal/mol
barrier: 57.6 ± 0.6 kcal/mol


reactant: C=C/C=C/OC.CC(=O)NCN=C=S
product: CO/C=C/CCN(CN=C=S)C(C)=O
reaction energy: -15.0 ± 1.0 kcal/mol
barrier: 67.3 ± 1.0 kcal/mol


reactant: O=[O+][O-].S=C=NCC1CC1
product: C1CC1C/N=C1\OOOS1
reaction energy: -24.2 ± 0.7 kcal/mol
barrier: 15.3 ± 0.7 kcal/mol


reactant: S=C=NCc1ccco1.[SiH4]
product: [SiH3]N(C=S)Cc1ccco1
reaction energy: -32.6 ± 0.7 kcal/mol
barrier: 35.6 ± 0.7 kcal/mol

reactant: S=C=NCc1ccco1.[SiH4]
product: [SiH3][C@@H]1C=C[C@@H](CN=C=S)O1
reaction energy: -7.0 ± 0.7 kcal/mol
barrier: 38.5 ± 0.8 kcal/mol


reactant: BO.C#CCCN=C=S
product: C=C(BO)CCN=C=S
reaction energy: -49.2 ± 0.6 kcal/mol
barrier: 16.3 ± 0.6 kcal/mol

reactant: BO.C#CCCN=C=S
product: C=C1CCN=C1SBO
reaction energy: -71.9 ± 0.6 kcal/mol
barrier: 32.6 ± 0.7 kcal/mol

reactant: BO.C#CCCN=C=S
product: BOC(=C)CCN=C=S
reaction energy: -29.4 ± 0.6 kcal/mol
barrier: 53.9 ± 0.6 kcal/mol